Calculated reaction path (gas phase, no zero-point energy; ±3 kJ/mol)

OCC1N=CC=C1F → OCC1=NC=CC1F ([1,5] hydrogen shift)

Reactant (Å):
O -0.605 -0.673 1.892
C -1.154 -1.045 0.647
C -0.365 -0.500 -0.541
N 0.999 -1.016 -0.557
C 1.781 0.007 -0.525
C 1.100 1.306 -0.495
C -0.196 0.984 -0.519
F -1.245 1.801 -0.480
H -0.794 0.254 2.048
H -1.121 -2.131 0.607
H -2.194 -0.723 0.557
H -0.870 -0.822 -1.457
H 2.856 -0.117 -0.520
H 1.548 2.284 -0.462

Transition state (Å), 140 kJ/mol above it:
O -1.286 -0.884 2.033
C -1.244 -1.167 0.646
C -0.110 -0.458 -0.026
N 1.111 -0.984 -0.262
C 1.894 0.035 -0.673
C 1.247 1.263 -0.746
C -0.063 0.971 -0.343
F -1.053 1.827 -0.082
H -1.522 0.038 2.147
H -1.079 -2.235 0.552
H -2.193 -0.913 0.168
H -0.505 0.064 -1.192
H 2.917 -0.161 -0.955
H 1.626 2.214 -1.074

Product (Å), at 22 kJ/mol:
O -1.574 -0.750 1.898
C -1.196 -1.298 0.645
C -0.053 -0.549 0.045
N 1.117 -1.040 -0.143
C 1.929 0.026 -0.667
C 1.263 1.178 -0.799
C -0.159 0.885 -0.441
F -0.732 1.738 0.491
H -1.722 0.192 1.785
H -0.885 -2.322 0.827
H -2.043 -1.304 -0.049
H -0.793 0.911 -1.334
H 2.960 -0.181 -0.897
H 1.628 2.121 -1.167

Bond lengths, start to saddle to product (Å; atoms in order): C3–H12 1.09, 1.34, 2.14; C7–H12 2.14, 1.32, 1.10


CCC(NN=N)C(=S)CN → CCC(N)C(=S)CN.N#N (loss of nitrogen)

Reactant (Å):
C 0.853 -2.053 1.066
C 0.186 -0.713 1.340
C -0.740 -0.299 0.197
N -1.359 1.002 0.474
N -2.009 1.092 1.672
N -2.907 1.943 1.790
C -0.002 -0.146 -1.123
S -0.498 -0.933 -2.449
C 1.207 0.769 -1.104
N 1.801 1.136 -2.368
H 0.108 -2.834 0.912
H 1.477 -2.347 1.908
H 1.484 -2.024 0.177
H 0.927 0.070 1.506
H -0.415 -0.769 2.244
H -1.504 -1.069 0.061
H -1.913 1.366 -0.301
H -3.056 2.454 0.896
H 0.934 1.669 -0.550
H 1.966 0.270 -0.495
H 2.037 0.300 -2.888
H 1.121 1.622 -2.938

Transition state (Å), 132 kJ/mol above it:
C 1.019 -1.994 1.059
C 0.172 -0.751 1.287
C -0.769 -0.461 0.124
N -1.594 0.710 0.435
N -2.868 1.226 1.954
N -2.484 2.319 1.887
C -0.058 -0.173 -1.190
S -0.539 -0.863 -2.577
C 1.078 0.827 -1.115
N 1.631 1.325 -2.353
H 0.389 -2.866 0.889
H 1.651 -2.198 1.921
H 1.669 -1.886 0.189
H 0.802 0.122 1.475
H -0.451 -0.879 2.173
H -1.412 -1.328 -0.046
H -2.298 0.774 -0.308
H -1.677 2.240 1.085
H 0.734 1.668 -0.509
H 1.879 0.358 -0.538
H 1.920 0.545 -2.931
H 0.906 1.790 -2.885

Product (Å), at -278 kJ/mol:
C 1.088 -1.997 0.922
C 0.210 -0.781 1.179
C -0.725 -0.468 0.016
N -1.615 0.629 0.391
N -3.798 1.676 3.299
N -3.165 2.457 2.862
C 0.021 -0.167 -1.276
S -0.367 -0.912 -2.664
C 1.124 0.871 -1.192
N 1.668 1.392 -2.426
H 0.476 -2.876 0.719
H 1.717 -2.215 1.784
H 1.742 -1.848 0.062
H 0.826 0.095 1.399
H -0.420 -0.945 2.053
H -1.351 -1.341 -0.174
H -2.235 0.861 -0.376
H -1.091 1.464 0.621
H 0.770 1.708 -0.587
H 1.936 0.419 -0.617
H 1.953 0.621 -3.017
H 0.933 1.860 -2.945

Bond lengths, start to saddle to product (Å; atoms in order): N4–N5 1.37, 2.05, 3.78; N6–H18 1.04, 1.14, 3.21; N4–H18 2.27, 1.66, 1.01


CC(C)C1OC1(C)C → CC(C)C(C)(C)C=O

Reactant (Å):
C 0.792 -0.659 1.912
C 0.281 -1.147 0.562
C -0.432 -2.488 0.686
C -0.659 -0.128 -0.019
O -0.958 -0.222 -1.419
C -0.289 0.958 -0.932
C -1.143 2.196 -0.964
C 1.118 1.146 -1.424
H -0.040 -0.500 2.601
H 1.335 0.281 1.817
H 1.459 -1.394 2.362
H 1.125 -1.269 -0.119
H 0.235 -3.246 1.093
H -0.791 -2.827 -0.284
H -1.290 -2.403 1.355
H -1.542 0.044 0.596
H -1.188 2.596 -1.977
H -0.726 2.965 -0.313
H -2.155 1.967 -0.637
H 1.645 1.868 -0.799
H 1.099 1.536 -2.442
H 1.672 0.213 -1.430

Transition state (Å), 242 kJ/mol above it:
C 0.232 -0.408 1.849
C 0.227 -1.104 0.497
C -0.384 -2.490 0.589
C -0.581 -0.346 -0.672
O -0.578 -1.016 -1.809
C -0.016 0.998 -0.775
C -0.549 2.146 -0.014
C 0.973 1.217 -1.838
H -0.785 -0.228 2.201
H 0.763 0.544 1.831
H 0.722 -1.043 2.587
H 1.246 -1.184 0.113
H 0.251 -3.138 1.196
H -0.491 -2.919 -0.404
H -1.369 -2.441 1.058
H -1.600 -0.246 -0.232
H -1.218 2.722 -0.664
H 0.251 2.824 0.288
H -1.129 1.828 0.850
H 1.668 2.020 -1.592
H 0.455 1.486 -2.765
H 1.465 0.266 -2.065

Product (Å), at -55 kJ/mol:
C 1.270 0.108 1.468
C 0.524 -0.668 0.389
C -0.379 -1.709 1.053
C -1.025 -0.645 -1.532
O -0.614 -1.091 -2.575
C -0.228 0.259 -0.609
C -1.211 1.198 0.092
C 0.766 1.059 -1.444
H 0.575 0.590 2.157
H 1.925 0.874 1.056
H 1.886 -0.576 2.052
H 1.261 -1.207 -0.216
H 0.209 -2.317 1.740
H -0.839 -2.383 0.332
H -1.171 -1.236 1.634
H -2.046 -0.896 -1.186
H -1.754 1.791 -0.646
H -0.687 1.890 0.748
H -1.944 0.652 0.686
H 1.330 1.750 -0.817
H 0.244 1.645 -2.200
H 1.461 0.398 -1.957

Changing bonds at start, saddle and product (Å; atoms numbered as listed): C2–C4 1.50, 1.61, 2.47; O5–C6 1.44, 2.33, 2.42; C2–C6 2.64, 2.47, 1.56